Calculated reactions, lowest barriers found (electronic energies, gas phase; reactants and products apart; closed-shell steps only)

**CC[C@H](N)[C@@H](C)[C@H](C)CO**
1. C/C=C/[C@@H](C)[C@H](C)CO.N; ΔE = 53 ± 3 kJ/mol, Ea = 314 ± 3 kJ/mol
2. CC/C=C(/C)C(C)CO.N; ΔE = 55 ± 3 kJ/mol, Ea = 316 ± 3 kJ/mol
3. C=O.CC[C@H](C)[C@@H](N)CC; ΔE = 77 ± 3 kJ/mol, Ea = 408 ± 3 kJ/mol

* * *

**C[C@]1(O)CCO[C@]1(C)O**
1. CC(=O)C(C)(O)CCO; ΔE = 23 ± 2 kJ/mol, Ea = 174 ± 2 kJ/mol
2. C=C(O)C(C)(O)CCO; ΔE = 68 ± 2 kJ/mol, Ea = 290 ± 2 kJ/mol
3. CC(=O)OCCC(C)O; ΔE = -17 ± 2 kJ/mol, Ea = 359 ± 2 kJ/mol
4. CCOC(C)(O)C(C)=O; ΔE = 32 ± 2 kJ/mol, Ea = 366 ± 2 kJ/mol
5. CC(=O)CCOC(C)O; ΔE = 32 ± 2 kJ/mol, Ea = 370 ± 2 kJ/mol
6. C=CC(C)(O)C(C)(O)O; ΔE = 47 ± 2 kJ/mol, Ea = 375 ± 2 kJ/mol

* * *

**CC(C)(N)SS.NC(=S)C1=CC1**
1. C[C@](N)(C[C@H]1C/C1=C(/N)S)SS; ΔE = -87 ± 4 kJ/mol, Ea = 294 ± 4 kJ/mol

* * *

**COC1=C=C[C@H](O)C[C@H]1C**
1. CC1=C[C@H](O)C[C@@H](C)C1=O; ΔE = -263 ± 2 kJ/mol, Ea = 188 ± 2 kJ/mol
2. C#C[C@H](OC)[C@H](C)CC=O; ΔE = -32 ± 2 kJ/mol, Ea = 203 ± 2 kJ/mol
3. C#C/C(=C\C)OC.C=CO; ΔE = 85 ± 2 kJ/mol, Ea = 230 ± 2 kJ/mol
4. COC1=C[C@@H]2O[C@@H]2C[C@H]1C; ΔE = -116 ± 2 kJ/mol, Ea = 258 ± 2 kJ/mol
5. COC1=C=CC=CC1C.O; ΔE = 48 ± 2 kJ/mol, Ea = 282 ± 2 kJ/mol
6. C=C=C(OC)C(C)CC=O; ΔE = -48 ± 2 kJ/mol, Ea = 291 ± 2 kJ/mol
7. COC(=C=CC=O)C(C)C; ΔE = -69 ± 2 kJ/mol, Ea = 346 ± 2 kJ/mol

* * *

**C=C=C1C[C@H](Cl)C[C@H]1F**
1. C=C=C1C=CC(Cl)C1.F; ΔE = 39 ± 3 kJ/mol, Ea = 232 ± 3 kJ/mol
2. C=C=C1CC=CC1F.Cl; ΔE = 77 ± 3 kJ/mol, Ea = 234 ± 3 kJ/mol
3. C=C(Cl)[C@]12C[C@H]1C[C@H]2F; ΔE = 57 ± 3 kJ/mol, Ea = 299 ± 3 kJ/mol
4. C=CC(=C)C(F)/C=C\Cl; ΔE = 28 ± 3 kJ/mol, Ea = 343 ± 9 kJ/mol
5. C=C[C@]12C[C@H](Cl)[C@H]1[C@H]2F; ΔE = 75 ± 3 kJ/mol, Ea = 363 ± 9 kJ/mol

* * *

**COC(=O)C1C[NH+]1C(C)(C)C**
1. C=[NH+]C(C(=O)OC)C(C)(C)C; ΔE = -12 ± 3 kJ/mol, Ea = 343 ± 9 kJ/mol